Isomers by computed energy, kJ/mol (electronic energies, gas phase; best shapes found; ±3 kJ/mol)

C/C(=C\C=N)C(=S)C=N  0
C/C(=C/C=N)C(=S)C=N  6
C=C(CC=N)C(=S)C=N  15
CC1(C(=S)C=N)C=CN1  77
C[C@]12N=C[C@H]1[C@@H](N)C2=S  81
CC1(C(S)=C=N)CC=N1  85
CC1=CC(NC=C=S)N1  132
C[C@]12N=C[C@H]1[C@]2(S)C=N  145

COC1=NCOC(N)C1  0
COC1=CC(N)OCN1  64
C=N/C(=C\C(N)O)OC  106
CO[C@H]1NCO[C@@H]2N[C@@H]21  138

C=C=C(F)C1C[C@H](C)[C@@H](C)C1  0
C=C=C(F)C(=C)CC(C)CC  62
C=C=C(F)/C(C)=C\C(C)CC  68
C=C=C(F)[C@]1(C)C[C@H](C)[C@H]1C  68

N=C1CCC(Cl)=C1Br  0
NC1=C(Br)C(Cl)=CC1  16
NC1=CCC(Cl)=C1Br  18
N#CCC/C(Cl)=C/Br  28
CC/C(Cl)=C(/Br)C#N  33
C/C=C(/Cl)C(Br)=C=N  141

NS[C@H]1N(N)CS[C@@]1(O)F  0
NS/C(=C(\O)F)N(N)CS  58
NS/C(=C(\O)F)[NH+](N)C[S-]  168

C=CSC(=O)C=C  0
C=C1C[C@H]2S[C@@]12O  95
C=C=C(O)SC=C  148
OC#CCCC=S  165

C[C@H]1CC[C@](C)(N=O)[C@H]1Cl  0
C=C1CONC(C)(C)C1Cl  15
CC(C)=NOC/C(C)=C\Cl  30
CC1(C)C[C@](C)(N=O)[C@H]1Cl  67
C=C(C)C(Cl)C(C)(C)N=O  73

C=C/C(C)=C/CS  0
C=C[C@H](C)[C@H]1CS1  6
C=CC(C)C(=C)S  18
C=CC(C)/C=C\S  24

BOC(N)CCCl  0
[BH3-]OC(=[NH2+])CCCl  60
[BH3-][OH+]C(=N)CCCl  163

CCOC1=CCNC1=S  0
CCOc1cc[nH]c1S  12
CCOC1=CCN=C1S  36
CCOC1C=CNC1=S  38
SC12CCOC1=CCN2  53
CCOC1=CC=[NH+]C1[S-]  105